[4+2] cycloaddition, calculated (electronic energies, gas phase; relative to separate molecules; machine-learned potential, ±0.8 kcal/mol)

reaction energy, barrier in kcal/mol
C=CN(O)S.O=NC=C=CF | ON(S)C1CON=C/C1=C\F | -69.3 | 14.2
CC(=S)C(=S)Cl.CPN(C)C=O | CPN(C)C1OSC(C)=C(Cl)S1 | 2.6 | 17.4
N=C(O)C=O.S=C1CC2SN12 | OC1=CO[C@]2(C[C@H]3SN32)SN1 | -0.6 | 43.9
CC(=S)C(N)=S.N#C/C(Br)=C/F | CC(=S)[C@]1(N)N=C=C(Br)[C@H](F)S1 | 30.4 | 34.8
C=CCCBr.O=C=C(O)N=O | O=C1C(O)=NOCC1CCBr | -57.0 | 18.8
C/N=C1\CC1=S.CC1C=C1C#N | CC1C=C1C1=NSC2=C(C2)N1C | -7.5 | 26.4
BrC1=NOCN1.C=C(C)C(O)=S | CC1=C(O)SN2OCNC2(Br)C1 | -8.7 | 25.7
C=N/C(C)=C/C.CC(=O)CSO | CC1=NCO[C@](C)(CSO)[C@@H]1C | -29.8 | 24.5
C1=C[SiH2]1.C=C(P)C=O | PC1=CO[C@H]2[SiH2][C@H]2C1 | -26.8 | 23.9
C=C(S)/C=N/S.CC1=C(F)P1O | C[C@]12CC(S)=CN(S)[C@@]1(F)P2O | -40.3 | 26.1
C=C(Cl)C(=O)S.C=NC=C=CN | C=NC1OC(S)=C(Cl)C/C1=C\N | -38.9 | 10.8
C=C(N)C#CN.N=CCN(O)Br | NC1=C=C(N)NC(CN(O)Br)C1 | -33.7 | 25.8